Lowest calculated barriers found (gas phase, electronic energies; reactants and products apart; from a machine-learned potential)

reaction, barrier, reaction energy (kJ/mol)
C=C=CC=C.P >> C=C/C=C\CP  120 ± 2  -153 ± 2
C=C=CC=C.P >> C=C/C=C/CP  129 ± 9  -157 ± 2
C=C=CC=C.P >> C=C(P)/C=C\C  142 ± 2  -148 ± 2
C=C=CC=C.P >> C=C/C=C(/C)P  198 ± 2  -159 ± 2
C=C=CC=C.P >> C=C=CCCP  209 ± 2  -90 ± 2
C=C(Br)CCS.NC=C=C=C=O >> N[C@H]1C#CC(=O)C[C@]1(Br)CCS  69 ± 4  -84 ± 4
C=C(Br)CCS.NC=C=C=C=O >> N[C@H]1C#CC(=O)[C@](Br)(CCS)C1  90 ± 4  -84 ± 4
C=C(Br)CCS.NC=C=C=C=O >> C=C(Br)CCSC(=O)C#CCN  143 ± 4  -154 ± 4
C=C=CC(=O)OC.c1c[nH]cn1 >> C=C1[C@H](C(=O)OC)[C@@H]2N=C[C@H]1N2  92 ± 4  -56 ± 4
C=C=CC(=O)OC.c1c[nH]cn1 >> C=C=C[C@](O)(OC)[C@@H]1C=NC=N1  179 ± 4  +79 ± 4
C=C=CC(=O)OC.c1c[nH]cn1 >> COC(=O)/C=C\CC1C=NC=N1  197 ± 4  -85 ± 4
C=C=CC(=O)OC.c1c[nH]cn1 >> C=C[C@H](C(=O)OC)[C@@H]1C=NC=N1  208 ± 4  -73 ± 4
C=C=CC(=O)OC.c1c[nH]cn1 >> COC(=O)/C=C(/C)C1C=NC=N1  225 ± 4  -98 ± 4
C=C=CC(=O)OC.c1c[nH]cn1 >> C=C/C=C(/OC)Oc1cnc[nH]1  301 ± 4  +3 ± 4
CCCOCF.C[SiH](Br)C#N >> CCCOCBr.C[SiH](F)C#N  133 ± 3  -58 ± 3
C=C=CP(C)C.C=[N+](C)[O-] >> CN1CC/C(=C\P(C)C)O1  57 ± 3  -200 ± 3
C=C=CP(C)C.C=[N+](C)[O-] >> C=C=CP(C)(C)=O.C=NC  147 ± 3  -272 ± 3
C=C=CP(C)C.C=[N+](C)[O-] >> CP(C)C#CC[N+](C)(C)[O-]  156 ± 9  -25 ± 3
C=C=CP(C)C.C=[N+](C)[O-] >> C=C=CP(C)(C)(C)[N+](=C)[O-]  218 ± 3  +18 ± 3
C=C=CC.CN=[N+]=[N-] >> C/C=C1\CN(C)N=N1  84 ± 2  -178 ± 2
C=C=CC.CN=[N+]=[N-] >> C=C1C(C)N=NN1C  86 ± 2  -191 ± 2
C=C=CC.CN=[N+]=[N-] >> C/C=C\CCN=[N+]=[N-]  190 ± 2  -151 ± 2
CC(N)=C=O.Cc1c[nH]sc1=O >> CC(=N)C(=O)C1(O)SNC=C1C  147 ± 4  -54 ± 4
CC(N)=C=O.Cc1c[nH]sc1=O >> CC(=N)C(=O)[C@H]1NSC(=O)[C@@H]1C  151 ± 4  -123 ± 4
CC(N)=C=O.Cc1c[nH]sc1=O >> CC(=N)C(=O)C1(C)CNSC1=O  163 ± 4  -118 ± 4
CC(N)=C=O.Cc1c[nH]sc1=O >> C=C(N)C(=O)C1(C)CNSC1=O  170 ± 4  -100 ± 4
CC(N)=C=O.Cc1c[nH]sc1=O >> C=C1C(=O)SN[C@H]1C(=O)[C@H](C)N  178 ± 4  -79 ± 4
C=C=C(OC(=O)O)C(N)OC >> C=C/C(=C\N)OC(=O)O.C=O  190 ± 3  -19 ± 3
C=C=C(OC(=O)O)C(N)OC >> C=C[C@]1(OC(=O)O)N[C@@H]1OC  239 ± 3  -9 ± 3
C=C=C(OC(=O)O)C(N)OC >> CC#COC(=O)O.COC=N  245 ± 3  +86 ± 3
C=C=C(OC(=O)O)C(N)OC >> C=C=C=C(N)OC.O=C(O)O  273 ± 3  +45 ± 3